Computed barriers and reaction energies (electronic energies, gas phase; reactants and products apart)

CC[CH:1]([OH:2])[N:3](C)S → CC[CH:1]=[O:2].C[NH:3]S (fragmentation): broken C1-N3, O2-H4; formed N3-H4; barrier 45.6 ± 0.5 kcal/mol, reaction energy 15.0 ± 0.5 kcal/mol

CN(S)[CH:2]([CH2:1]C)[OH:3] → CN(S)[CH:2]=[O:3].C[CH3:1] (loss of ethane): broken C1-C2, O3-H4; formed C1-H4; barrier 83.2 ± 0.5 kcal/mol, reaction energy 1.1 ± 0.5 kcal/mol

CC[CH:1]([OH:2])[N:3](S)[CH3:4] → CC/[CH:1]=[N:3]/S.[OH:2][CH3:4] (loss of methanol): broken C1-O2, N3-C4; formed O2-C4; barrier 89.3 ± 0.5 kcal/mol, reaction energy 19.6 ± 0.5 kcal/mol


C(=[O:3])[O:4][OH:5].OCC1CC[CH:1]=[CH:2]1 → C([OH:3])=[O:4].OC[C@@H]1CC[C@@H:1]2[C@H:2]1[O:5]2 (exchange): broken O4-O5, O5-H6; formed C1-O5, C2-O5, O3-H6; barrier 16.1 ± 0.4 kcal/mol, reaction energy -51.2 ± 0.4 kcal/mol

O=CO[OH:3].OCC1CC[CH:1]=[CH:2]1 → O=CO[O:3][C@H:2]1[C@H](CO)CC[CH2:1]1 (addition): broken O3-H4; formed C1-H4, C2-O3; barrier 43.0 ± 0.5 kcal/mol, reaction energy -17.6 ± 0.4 kcal/mol

OCC1C[CH2:2]C=[CH:1]1.OO[CH:4]=[O:3] → OC[C@@H]1C[CH:2]=C[C@H:1]1[C@H:4](OO)[OH:3] (addition): broken C2-H5; formed C1-C4, H5-O3; barrier 43.3 ± 0.4 kcal/mol, reaction energy -8.1 ± 0.4 kcal/mol


ClC1=C(Br)[O:1][CH2:2]1 → ClC(C(Br)=[O:1])=[CH2:2] (ring opening): broken O1-C2; barrier 25.4 ± 0.4 kcal/mol, reaction energy -35.7 ± 0.4 kcal/mol

Cl[C:1]1=C(Br)O[CH2:2]1 → Cl[CH:1]1C(Br)=[O+][CH-:2]1 ([1,2] hydrogen shift): broken C2-H3; formed C1-H3; barrier 67.2 ± 0.4 kcal/mol, reaction energy 43.9 ± 2.0 kcal/mol

Cl[C:1]1=[C:2](Br)[O:3][CH2:4]1 → Cl[C:1]#[C:2]Br.[O:3]=[CH2:4] (retro-[2+2] cycloaddition): broken C1-C4, C2-O3; barrier 69.3 ± 0.4 kcal/mol, reaction energy 31.0 ± 0.4 kcal/mol

Br[C:3]1=[C:2]([Cl:1])C[O:4]1 → Br/[C:3]([Cl:1])=[C:2]1/C[O:4]1 (rearrangement): broken Cl1-C2, C3-O4; formed Cl1-C3, C2-O4; barrier 90.2 ± 0.4 kcal/mol, reaction energy 8.6 ± 0.4 kcal/mol


CC(C)=C(C/C(N)=[N:1]/C)[SH:2] → CC(C)=C(CC(=[NH2+])[NH:1]C)[S-:2] ([1,5] hydrogen shift): broken S2-H3; formed N1-H3; barrier 10.6 ± 0.7 kcal/mol, reaction energy 9.8 ± 0.7 kcal/mol


C[C@@H]1C[C@@H]([SiH3])N[C@H:1]([OH:2])[S:3]1 → C[C@H](C[C@@H]([SiH3])N[CH:1]=[O:2])[SH:3] (rearrangement): broken C1-S3, O2-H4; formed S3-H4; barrier 32.6 ± 0.6 kcal/mol, reaction energy -9.7 ± 0.6 kcal/mol

C[C@@H]1C[C@@H]([SiH3])[NH:1][C@H:2]([OH:3])S1 → C[C@H](C[C@@H]([SiH3])[NH2:1])S[CH:2]=[O:3] (rearrangement): broken N1-C2, O3-H4; formed N1-H4; barrier 39.0 ± 0.6 kcal/mol, reaction energy 2.3 ± 0.6 kcal/mol

C[C@@H]1C[C@@H]([SiH3])[NH:1][C@H:2](O)[S:3]1 → C[C@H](C[C@@H]([SiH3])/[N:1]=[CH:2]/O)[SH:3] (rearrangement): broken N1-H4, C2-S3; formed S3-H4; barrier 43.8 ± 0.6 kcal/mol, reaction energy 5.2 ± 0.6 kcal/mol

C[C@@H]1C[C@@H]([SiH3])[NH:1][C@H:2]([OH:3])S1 → C[C@@H]1C[C@@H]([SiH3])[N:1]=[CH:2]S1.[OH2:3] (loss of water): broken N1-H4, C2-O3; formed O3-H4; barrier 52.0 ± 0.6 kcal/mol, reaction energy 3.2 ± 0.6 kcal/mol

C[C@@H]1C[C@@H:1]([SiH3:2])[NH:3][C@H](O)S1 → C[C@@H]1C[CH2:1][SiH2:2][NH:3][C@H](O)S1 (rearrangement): broken C1-N3, Si2-H4; formed C1-H4, Si2-N3; barrier 71.6 ± 0.7 kcal/mol, reaction energy -29.5 ± 0.6 kcal/mol

C[C@@H:1]1C[C@@H]([SiH3])N[C@H:2]([OH:3])[S:4]1 → C[C@@H:1]1C[C@@H]([SiH3])N[C@@H:2]1[S:4][OH:3] (rearrangement): broken C1-S4, C2-O3; formed C1-C2, O3-S4; barrier 84.5 ± 0.6 kcal/mol, reaction energy 12.3 ± 0.6 kcal/mol


CC(=C=[CH:2]N)/N=[CH:1]/C → C/C(C#[C:2]N)=N/[CH2:1]C ([1,5] hydrogen shift): broken C2-H3; formed C1-H3; barrier 39.0 ± 0.6 kcal/mol, reaction energy 0.8 ± 0.6 kcal/mol

C/C=N/C(C)=[C:1]=C[NH2:2] → C/C=N/C(C)=[CH:1]/C=[NH:2] ([1,3] hydrogen shift): broken N2-H3; formed C1-H3; barrier 48.4 ± 0.6 kcal/mol, reaction energy -19.6 ± 0.6 kcal/mol

CC(/N=C/[CH3:1])=[C:2]=CN → CC(=N/C=[CH2:1])/[CH:2]=C\N ([1,5] hydrogen shift): broken C1-H3; formed C2-H3; barrier 57.2 ± 0.6 kcal/mol, reaction energy -15.5 ± 0.6 kcal/mol


CO[CH2:2]C[C:1]O → CO[C@H:2]1C[C@H:1]1O (rearrangement): broken C2-H3; formed C1-C2, C1-H3; barrier 26.5 ± 0.2 kcal/mol, reaction energy -32.5 ± 0.3 kcal/mol

C[O:5][CH2:4][CH2:3][C:1][OH:2] → C[OH:5].[C-:1]#[O+:2].[CH2:3]=[CH2:4] (fragmentation): broken C1-C3, O2-H6, C4-O5; formed O5-H6; barrier 30.0 ± 0.2 kcal/mol, reaction energy -33.7 ± 0.3 kcal/mol

C[O:3][CH2:2]C[C:1]O → C[O:3][C:1]1(O)C[CH2:2]1 (rearrangement): broken C2-O3; formed C1-C2, C1-O3; barrier 52.9 ± 0.3 kcal/mol, reaction energy -41.0 ± 0.3 kcal/mol

C[O:3][CH2:2][CH2:1][C]O → C[OH:3].O[C][CH:1]=[CH2:2] (loss of methanol): broken C1-H4, C2-O3; formed O3-H4; barrier 60.3 ± 0.3 kcal/mol, reaction energy 12.2 ± 0.2 kcal/mol


CC1C[CH2:2]C=[CH:1]1.C[P:4](C)(C)=[CH2:3] → CC1C[CH:2]=C[CH:1]1[P:4](C)(C)(C)[CH3:3] (addition): broken C2-H5; formed C1-P4, H5-C3; barrier 33.7 ± 0.8 kcal/mol, reaction energy 2.4 ± 0.8 kcal/mol


OC/C(=N/CBr)[C:2](Br)([NH2:1])[Cl:3] → OC/C(=N/CBr)[C:2](Br)=[NH:1].[ClH:3] (loss of hydrogen chloride): broken N1-H4, C2-Cl3; formed Cl3-H4; barrier 28.6 ± 0.7 kcal/mol, reaction energy 6.9 ± 0.7 kcal/mol


CC(C)[C@@H:1]1[C@@H:2]2[SiH2:3][C@:4]12P → CC(C)/[CH:1]=[CH:2]\[C:4](P)=[SiH2:3] (rearrangement): broken C1-C4, C2-Si3; barrier 47.6 ± 0.6 kcal/mol, reaction energy 0.5 ± 0.6 kcal/mol

CC(C)[C@H]1[C@H]2[SiH2:1][C@@:2]12[PH2:3] → CC(C)[C@H]1[C@@H]([SiH3:1])[C:2]1=[PH:3] (rearrangement): broken Si1-C2, P3-H4; formed Si1-H4; barrier 68.6 ± 0.6 kcal/mol, reaction energy -4.2 ± 0.6 kcal/mol


FC1[CH2:1][N:2]=[N:3][CH2:4]1 → FC1[CH2:1][CH2:4]1.[N:2]#[N:3] (loss of nitrogen): broken C1-N2, N3-C4; formed C1-C4; barrier 45.4 ± 2.0 kcal/mol, reaction energy -25.0 ± 0.5 kcal/mol

C1N=N[CH2:3][CH:2]1[F:1] → C1N=N[CH:3]=[CH:2]1.[FH:1] (loss of hydrogen fluoride): broken F1-C2, C3-H4; formed F1-H4; barrier 60.5 ± 0.4 kcal/mol, reaction energy 9.6 ± 0.4 kcal/mol

FC1CN=[N:2][CH2:1]1 → FC1C[N-][NH+:2]=[CH:1]1 ([1,2] hydrogen shift): broken C1-H3; formed N2-H3; barrier 67.6 ± 0.4 kcal/mol, reaction energy 19.0 ± 0.4 kcal/mol

FC1CN=[N:1][CH2:2]1 → FC1CN=[NH+:1][CH-:2]1 ([1,2] hydrogen shift): broken C2-H3; formed N1-H3; barrier 68.0 ± 0.4 kcal/mol, reaction energy 19.0 ± 0.4 kcal/mol

FC1[CH2:1]N=N[CH2:2]1 → FC1[CH:1]=NN=[CH:2]1.[H:3][H:4] (loss of hydrogen): broken C1-H3, C2-H4; formed H3-H4; barrier 69.8 ± 0.5 kcal/mol, reaction energy 38.6 ± 0.4 kcal/mol

C1N=N[CH2:3][CH:2]1[F:1] → C1N=N[CH:3]([F:1])[CH2:2]1 (rearrangement): broken F1-C2, C3-H4; formed F1-C3, C2-H4; barrier 93.3 ± 0.5 kcal/mol, reaction energy -0.1 ± 0.4 kcal/mol


C1[C@H]2S[C@@]12[CH:2]=[S:1].NC/[CH:3]=C/[SiH3:4] → NC[C@H:3](C=[SiH2:4])[C@H:2]([C@]12C[C@H]1S2)[SH:1] (addition): broken Si4-H5; formed S1-H5, C2-C3; barrier 30.9 ± 0.8 kcal/mol, reaction energy -1.0 ± 0.8 kcal/mol